Addition, calculated (gas phase, no zero-point energy; relative to separate molecules; closed-shell steps only; machine-learned potential)

(barrier, reaction energy; eV)
C/C=C(\F)S.C/C=C\C(=O)P → C/C=C\[C@@](O)(P)[C@H](C)C(F)=S: 0.55 ± 0.04, -0.71 ± 0.03
C/C=C(\F)S.C/C=C\C(=O)P → C[C@@H](CC(=O)P)[C@@H](C)C(F)=S: 0.74 ± 0.03, -1.45 ± 0.03
C=CC=[N+]=[N-].C=[N+](C)[O-] → CN([O-])CC/C=C/[N+]#N: 0.79 ± 0.09, -0.08 ± 0.09
C=C1CC=CP1.C=CC(C)SP → C=C1C[C@@H]([C@@H](C)[C@H](C)SP)C=P1: 1.11 ± 0.04, -1.20 ± 0.04
[N-]=[N+]=CCl.[SiH4] → [SiH3]N/N=C/Cl: 1.23 ± 0.02, -2.00 ± 0.02
BC(=C)C1=CC1.C/C(C#N)=N\O → BC(=C)C1(C(C)(C#N)N=O)CC1: 1.28 ± 0.04, -1.21 ± 0.04
C=C/N=C/CF.OCC1=CSC1 → C[C@@H](/N=C/CF)[C@@H]1SC=C1CO: 1.39 ± 0.04, -1.21 ± 0.04
C=C/N=C/CF.OCC1=CSC1 → C=C=N[C@@H](CF)[C@@H]1SC[C@H]1CO: 1.48 ± 0.04, -1.02 ± 0.04
NC1CC=NC1.[SiH3]/C=C/CS → N[C@@H]1CCN([C@H](C=[SiH2])CS)C1: 1.48 ± 0.03, 0.45 ± 0.03
C/C=C(\F)S.C/C=C\C(=O)P → C=C[C@@](F)(S)[C@H](C)CC(=O)P: 1.50 ± 0.03, -1.13 ± 0.03
C=P(C)(C)C.C=[N+]=[N-] → C=P(C)(C)C[N+](C)=[N-]: 1.68 ± 0.03, 0.38 ± 0.02
C=COC.[N-]=[N+]=CCF → COCC[N-][N+]#CCF: 1.70 ± 0.03, 0.39 ± 0.03
C#C/C=C/S.CC1=NCN1O → C=C(/C=C/S)N1CN(O)C1=C: 1.73 ± 0.03, -1.26 ± 0.03
CCC=[N+]=[N-].FB(F)F → C/C=C/N=[NH+]/[B-](F)(F)F: 1.73 ± 0.03, -0.43 ± 0.03
C=CO.N#CC=[N+]=[N-] → N#C[C]/N=N/CCO: 1.75 ± 0.02, 0.38 ± 0.02
CSC=[N+]=[N-].N → CSC(N)N=N: 1.84 ± 0.02, -0.45 ± 0.02
C=COC.[N-]=[N+]=CB(O)O → COCCN=[N+]=C=[B-](O)O: 1.89 ± 0.03, 0.34 ± 0.03
BO.[N-]=[N+]=Cc1ccc(N)cc1 → [N-]=[N+]=CC1=CCC(N)=CC1BO: 1.91 ± 0.04, -0.07 ± 0.04
C/C(S)=C(\C)Cl.SC1CN1CCl → C[C@@H](S)[C@](C)(Cl)S[C@@H]1CN1CCl: 2.08 ± 0.04, -0.86 ± 0.04
C=C=CPC.SCCS → C=C(CPC)SCCS: 2.17 ± 0.03, -1.54 ± 0.03
C=[N+]=[N-].CN → CN[N+](C)=[N-]: 2.30 ± 0.02, 0.67 ± 0.02
C/C(F)=N/N.O=c1ncoo1 → CC(F)(N=N)N1COOC1=O: 2.44 ± 0.03, 0.10 ± 0.03
C=[N+]=[N-].CCO → C=NNCCO: 2.58 ± 0.02, -0.69 ± 0.02
C=NNCC=O.CNB(C)C=O → CB(C=O)N(C)CNNCC=O: 3.11 ± 0.04, -0.04 ± 0.04
CCCPC.CNSCC=O → CNSCC(O)CCCPC: 3.37 ± 0.03, -0.69 ± 0.03